Calculated reactions, lowest barriers found (gas phase, electronic energies; relative to separate molecules; products apart, ions in contact; machine-learned potential, ±0.6 kcal/mol)

# CN=C1CCC1.OC1CSS1
1. C[NH+]=C1CCC1.O=CCS[S-]; Ea = 6 kcal/mol; reaction energy -7 kcal/mol
# C=NC(N)(Br)/C=C/S
1. NC(/C=C/S)=N\CBr; Ea = 9 kcal/mol; reaction energy -14 kcal/mol
2. C=NC(=[NH2+])/C=C/S.[Br-]; Ea = 10 kcal/mol; reaction energy -2 kcal/mol
3. C#N.N/C(Br)=C/CS; Ea = 50 kcal/mol; reaction energy 6 kcal/mol
# BC1(O)CC(=C)C(=O)C1
1. C=C1CC(O)BCC1=O; Ea = 10 kcal/mol; reaction energy -12 kcal/mol
2. B.C=C1C=C(O)CC1=O; Ea = 23 kcal/mol; reaction energy 21 kcal/mol
3. C=C1C=C([BH2-][OH2+])CC1=O; Ea = 57 kcal/mol; reaction energy -11 kcal/mol
4. CC1=C2CC(O)(BO2)C1; Ea = 64 kcal/mol; reaction energy 20 kcal/mol
5. CC12C[BH-]1C(=[OH+])CC2=O; Ea = 71 kcal/mol; reaction energy -12 kcal/mol
6. B[C@@]12CC(=C)[C@@](O)(C1)O2; Ea = 73 kcal/mol; reaction energy 24 kcal/mol
7. B[C@@]12CC(=O)[C@@](C)(C1)O2; Ea = 77 kcal/mol; reaction energy 14 kcal/mol
8. OC1=C2CBC(O)(C1)C2; Ea = 79 kcal/mol; reaction energy 34 kcal/mol